Lowest calculated barriers found (gas phase, no zero-point energy; products apart; machine-learned potential)

Reactions of C=C1C2=CCC1O2

| product | barrier (kJ/mol) | reaction energy (kJ/mol) | kind |
|---|---|---|---|
| C=C1[C@H]2[C]O[C@@H]1C2 | 29 ± 1 | -120 ± 1 | [1,2] shift of a group |
| C=C[C-]1[O+]=CC1=C | 74 ± 1 | -104 ± 8 | ring opening |

Reactions of NCO/C(O)=C/O

| product | barrier (kJ/mol) | reaction energy (kJ/mol) | kind |
|---|---|---|---|
| C=N.O=C(O)CO | 117 ± 2 | -36 ± 2 |  |
| NCO.O=C=CO | 206 ± 2 | 113 ± 2 |  |
| NCOC(=O)CO | 248 ± 2 | -109 ± 2 |  |
| NCOC(=O)C=O.[H][H] | 302 ± 2 | 25 ± 2 | loss of hydrogen |

Reactions of C/N=C(\C)CNCF

| product | barrier (kJ/mol) | reaction energy (kJ/mol) | kind |
|---|---|---|---|
| C=NC/C(C)=N/C.F | 172 ± 2 | 62 ± 2 | loss of hydrogen fluoride |
| CN/C(C)=C/NCF | 257 ± 2 | 8 ± 2 | [1,3] hydrogen shift |